Reactions found by calculation (electronic energies, gas phase; reactants and products apart; closed-shell steps only)

C=C[C:4]1=C(C)[CH2:3]CC1[C:2]#[CH:1]>>C=C[C@:4]12C(C)=[CH:3]C[C@H]1[C:2]2=[CH2:1]
broken C3-H5; formed C1-H5, C2-C4
barrier 51.8 ± 0.4 kcal/mol, ΔE = 6.9 ± 0.4 kcal/mol

C#CC1C[CH2:1]C(C)=C1C=[CH2:2]>>C#CC1C[CH:1]=C(C)/C1=C\[CH3:2]
broken C1-H3; formed C2-H3
barrier 80.6 ± 0.5 kcal/mol, ΔE = 0.8 ± 0.4 kcal/mol


COC[N:1]1N(C)[CH2:2]1>>COC/[N:1]=[N+](/C)[CH2-:2]
broken N1-C2
barrier 45.9 ± 0.5 kcal/mol, ΔE = 3.3 ± 0.5 kcal/mol

CO[CH2:1][N:2]1C[N:3]1C>>CO/[CH:1]=[N:2]/C[NH:3]C
broken C1-H4, N2-N3; formed N3-H4
barrier 52.1 ± 2.1 kcal/mol, ΔE = -40.4 ± 0.5 kcal/mol

COC[N:1]1C[N:2]1[CH3:3]>>COC[NH:1]C[N:2]=[CH2:3]
broken N1-N2, C3-H4; formed N1-H4
barrier 53.4 ± 2.1 kcal/mol, ΔE = -27.1 ± 0.5 kcal/mol

CN1C[N:4]1[CH2:3][O:2][CH3:1]>>CN1C[N:4]1[CH3:1].[O:2]=[CH2:3]
broken C1-O2, C3-N4; formed C1-N4
barrier 77.3 ± 0.5 kcal/mol, ΔE = 12.0 ± 0.5 kcal/mol


C[C:1]12C=C(OC1)[NH:2][CH2:3][NH:4]2>>C[C:1]1=CC(=[NH:2])OC1.[CH2:3]=[NH:4]
broken C1-N4, N2-C3
barrier 5.8 ± 0.6 kcal/mol, ΔE = -37.7 ± 0.7 kcal/mol

CC12COC(=[CH:1]1)[NH:2]CN2>>CC12COC(=[N:2]CN1)[CH2:1]2
broken N2-H3; formed C1-H3
barrier 44.5 ± 0.7 kcal/mol, ΔE = -19.0 ± 0.7 kcal/mol

CC12CO[C:2](=[CH:1]1)[NH:3]CN2>>C[C@]12CO[C@@H:2]3[C@H:1]1[N:3]3CN2
broken N3-H4; formed C1-N3, C2-H4
barrier 69.3 ± 0.7 kcal/mol, ΔE = -35.2 ± 0.6 kcal/mol


CO[Si:1]1(O)C[CH2:2]1.O=C[B:3](CF)[OH:4]>>CO[Si:1]1(O)C[CH2:2][B-:3](C=O)(CF)[OH+:4]1
broken Si1-C2; formed Si1-O4, C2-B3
barrier 0.5 ± 0.8 kcal/mol, ΔE = -58.1 ± 0.8 kcal/mol

CO[Si:1]1(O)C[CH2:2]1.O=[CH:3][B:4](O)[CH2:5][F:6]>>CO[Si:1](O)(C[CH2:2][B:4](O)[CH2:5][CH:3]=O)[F:6]
broken Si1-C2, C3-B4, C5-F6; formed Si1-F6, C2-B4, C3-C5
barrier 14.1 ± 0.8 kcal/mol, ΔE = -112.6 ± 0.8 kcal/mol

CO[Si:1]1(O)C[CH2:2]1.OB(CF)[CH:4]=[O:3]>>CO[Si@@:1]1(O)C[CH2:2][C@H:4](B(O)CF)[O:3]1
broken Si1-C2; formed Si1-O3, C2-C4
barrier 22.3 ± 0.9 kcal/mol, ΔE = -88.4 ± 0.8 kcal/mol

CO[Si]1([OH:1])CC1.OB(CF)[CH:3]=[O:2]>>CO[Si]1([O:1][CH:3](B(O)CF)[OH:2])CC1
broken O1-H4; formed O1-C3, H4-O2
barrier 36.9 ± 0.9 kcal/mol, ΔE = -11.5 ± 0.9 kcal/mol


C=[C:1]=[C:2]1CCC([SH:3])CC1>>C=[CH:1][C@@:2]12CC[C@@H](CC1)[S:3]2
broken S3-H4; formed C1-H4, C2-S3
barrier 66.0 ± 0.7 kcal/mol, ΔE = -18.4 ± 0.6 kcal/mol

C=C=C1CC[CH:1]([SH:2])[CH2:3]C1>>C=C=C(CC[CH:1]=[S:2])C[CH3:3]
broken C1-C3, S2-H4; formed C3-H4
barrier 79.7 ± 0.6 kcal/mol, ΔE = 20.5 ± 0.6 kcal/mol

C=[C:1]=[C:2]1CCC(S)[CH2:3]C1>>C=[CH:1][C@@:2]12CC[C@H](S)[C@@H:3]1C2
broken C3-H4; formed C1-H4, C2-C3
barrier 80.0 ± 2.1 kcal/mol, ΔE = -1.6 ± 0.6 kcal/mol


N#C/[N:3]=C/[SH:4].N=CO[C:1](Cl)=[O:2]>>N#C[N:3](C=[S:4])[C:1](Cl)(OC=N)[OH:2]
broken S4-H5; formed C1-N3, O2-H5
barrier 16.5 ± 0.8 kcal/mol, ΔE = -5.8 ± 0.8 kcal/mol


N=C1C[N:2]([CH3:1])[O:3]C1Cl>>N=C(C[N:2]=[CH2:1])C(Cl)[OH:3]
broken C1-H4, N2-O3; formed O3-H4
barrier 53.0 ± 0.6 kcal/mol, ΔE = -30.4 ± 0.6 kcal/mol

C[N:1]1CC(=N)[CH:2]([Cl:3])[O:4]1>>C[N:1](CC(=N)[CH:2]=[O:4])[Cl:3]
broken N1-O4, C2-Cl3; formed N1-Cl3
barrier 53.0 ± 2.1 kcal/mol, ΔE = -7.7 ± 0.6 kcal/mol

C[N:1]1[CH2:2]C(=N)[CH:3]([Cl:4])[O:5]1>>C/[N:1]=[CH:2]/C(=N)[CH:3]=[O:5].[ClH:4]
broken N1-O5, C2-H6, C3-Cl4; formed Cl4-H6
barrier 71.1 ± 0.6 kcal/mol, ΔE = -19.9 ± 0.6 kcal/mol

CN1CC(=[NH:1])[CH:2](Cl)O1>>CN1CC([NH2:1])=[C:2](Cl)O1
broken C2-H3; formed N1-H3
barrier 78.7 ± 0.6 kcal/mol, ΔE = 5.7 ± 0.6 kcal/mol


C[C:3](C)([S:2]C=[CH2:1])[NH2:4]>>C([CH3:1])=[S:2].C[C:3](C)=[NH:4]
broken S2-C3, N4-H5; formed C1-H5
barrier 33.7 ± 0.5 kcal/mol, ΔE = 14.4 ± 0.5 kcal/mol

C=C[S:1][C:2](C)(C)[NH2:3]>>C=C[SH:1].C[C:2](C)=[NH:3]
broken S1-C2, N3-H4; formed S1-H4
barrier 34.0 ± 0.5 kcal/mol, ΔE = 17.1 ± 0.5 kcal/mol

C[C:3](N)([S:2]C=[CH2:1])[CH3:4]>>C([CH3:1])=[S:2].C[C:3](N)=[CH2:4]
broken S2-C3, C4-H5; formed C1-H5
barrier 42.7 ± 0.5 kcal/mol, ΔE = 18.2 ± 0.5 kcal/mol

C=CS[C:1](C)([CH3:2])[NH2:3]>>C=CS[C:1](C)=[CH2:2].[NH3:3]
broken C1-N3, C2-H4; formed N3-H4
barrier 73.4 ± 0.5 kcal/mol, ΔE = 18.4 ± 0.5 kcal/mol

C=CS[C:1](C)([CH3:2])[NH2:3]>>C=CS[C:1](C)=[NH:3].[CH4:2]
broken C1-C2, N3-H4; formed C2-H4
barrier 85.1 ± 2.1 kcal/mol, ΔE = 12.4 ± 0.5 kcal/mol


CPC[CH:4]=[CH2:3].C[CH2:1]/C(Cl)=[CH:2]\F>>CPC[CH2:4][CH2:3][CH:2](F)/C(Cl)=[CH:1]\C
broken C1-H5; formed C2-C3, H5-C4
barrier 35.0 ± 0.8 kcal/mol, ΔE = -25.3 ± 0.8 kcal/mol

CC/[C:1](Cl)=[CH:2]\F.CP[CH2:4]C=[CH2:3]>>CC[C:1](Cl)([CH2:2]F)[CH2:3]/C=[CH:4]/PC
broken C4-H5; formed C1-C3, C2-H5
barrier 38.3 ± 0.8 kcal/mol, ΔE = -28.1 ± 0.8 kcal/mol


C#CO[CH:1]=[NH:2].Cl[C@H]1S[PH:3][C@H]1Cl>>C#CO[CH2:1][NH:2][P:3]1S[C@H](Cl)[C@@H]1Cl
broken P3-H4; formed C1-H4, N2-P3
barrier 45.1 ± 0.8 kcal/mol, ΔE = -29.7 ± 0.8 kcal/mol


CN1O[N:2]=[CH:1]1.N#C[C:3]1=C(S)[NH:4]1>>CN1O[NH:2][C@H:1]1[C@@:3]1(C#N)C(S)=[N:4]1
broken N4-H5; formed C1-C3, N2-H5
barrier 8.5 ± 0.8 kcal/mol, ΔE = -43.2 ± 0.8 kcal/mol


ON=[C:3]=C1C[N:2]([CH3:1])C=N1>>O/N=[C:3](/C1=NC=[N:2]C1)[CH3:1]
broken C1-N2; formed C1-C3
barrier 69.7 ± 2.1 kcal/mol, ΔE = -35.8 ± 0.6 kcal/mol